Easiest computed reactions found for O=C=NCB(O)O, by partner (electronic energies, gas phase; relative to separate molecules; machine-learned potential, ±3 kJ/mol)

| partner | products | barrier (kJ/mol) | reaction energy (kJ/mol) |
|---|---|---|---|
| phosphoric acid | O=C=NCB(O)OP(O)(O)(O)O | 55 | 33 |
| nitric acid | O=[N+]([O-])O/C(O)=N\CB(O)O | 91 | 23 |
| phosphaethene | O=C(CP)/N=C/B(O)O | 107 | -60 |
| cyclopentadiene | O=C(/N=C\B(O)O)C1CC=CC1 | 158 | -33 |
| hydrazine | NN/C(O)=N\CB(O)O | 161 | -28 |
| hydrogen cyanide | C=NC(=O)/C=N\B(O)O | 170 | -13 |
| pyrrole | O=C=NCB(O)OC1C=CNC1 | 173 | 50 |